COC(=O)/C=C\S with 7 partners: lowest computed barriers found (gas phase, no zero-point energy; reactants and products apart; closed-shell steps only; from a machine-learned potential, ±3 kJ/mol)

| partner | products | barrier (kJ/mol) | reaction energy (kJ/mol) |
|---|---|---|---|
| methylborane | CBC(CS)C(=O)OC | -4 | -128 |
| furan | COC(=O)[C@H]1[C@@H](S)[C@@H]2C=C[C@H]1O2 | 107 | -28 |
| vinyl alcohol | COC(=O)[C@H](C=S)[C@H](C)O | 112 | -77 |
| methyl hydroperoxide | COOC(S)/C=C(\O)OC | 136 | 35 |
| boron trifluoride | COB(F)F.O=C(F)/C=C\S | 140 | 88 |
| hydroxylamine | COC(=O)CC(S)ON | 184 | -59 |
| methanethiol | COC(=O)CC(S)SC | 202 | -77 |